Computed reactions, easiest found (gas phase, no zero-point energy; relative to the pair in contact; products in contact; ±1.8 kJ/mol)

Start: C=C.O=[N+]=O
* C1C[O+]=NO1, barrier 18 kJ/mol; reaction energy -179 kJ/mol  ([3+2] cycloaddition)
* CC1O[N+]1=O, barrier 40 kJ/mol; reaction energy -41 kJ/mol
* O=[N+]1CCO1, barrier 52 kJ/mol; reaction energy -148 kJ/mol  ([2+2] cycloaddition)
* C#C.O=[NH+]O, barrier 160 kJ/mol; reaction energy +22 kJ/mol